Isomers by computed energy, kcal/mol (gas phase, electronic energies; best shapes found)

isomer,energy
C[C@@]1(O)C=CC[C@H]1CF,0.0
CC(=O)/C=C\CCCF,3.2 ± 0.6
C=CCC(CF)C(C)=O,5.0 ± 0.6
C[C@@]12O[C@@H]1CC[C@H]2CF,7.6 ± 0.6

---

isomer,energy
C=CC/C=C(C)/C=C/C,0.0
C=CC/C=C(\C)C(=C)C,0.6 ± 0.4
C=CC/C=C(\C)C1CC1,11.7 ± 0.4
C=C(C1CC1)[C@@H]1C[C@@H]1C,16.5 ± 0.4

---

isomer,energy
C=C=CC1=CCC1Br,0.0
C#C/C=C1\CCC1Br,0.2 ± 0.6
BrC=C=CC1=CCC1,4.1 ± 0.6
C=C=C[C@@]12C[C@@H]1[C@H]2Br,21.3 ± 0.6

---

isomer,energy
C[C@@H]1C=C(O)C(=O)C(=O)[C@@H]1F,0.0
C[C@@H]1CC(=O)C(=O)C(=O)[C@@H]1F,4.8 ± 0.8
C=C(C)C(F)C(=O)C(O)=C=O,23.9 ± 0.8
C=CC(F)C(=O)C(=O)C(=C)O,24.8 ± 0.8
CC(CC(O)=C=O)C(F)=C=O,51.2 ± 0.8

---

isomer,energy
CC1SCC(O)=C1S,0.0
CC(=S)/C(S)=C(\C)O,11.0 ± 0.6
C[C@H]1S[C@](C)(O)C1=S,13.7 ± 0.6
C=C(O)C(=S)C(C)S,14.8 ± 0.6
C=C(O)[C@@]1(S)S[C@@H]1C,20.2 ± 0.6
C=CC(S)(S)C(=C)O,29.5 ± 0.6

---

isomer,energy
NCC(F)(OSO)SCl,0.0
NCC(F)(Cl)SOSO,9.9 ± 0.6
NCC(Cl)(OSO)SF,15.5 ± 0.6